Calculated relative energies of isomers, kcal/mol (gas phase, no zero-point energy; best shapes found; ±0.6 kcal/mol)

C=Cc1c(C)c[nH]c1F  0.0
C=CC1=C(C)C=NC1F  9.9
C=C=C1C(C)=CNC1F  24.2
C#CC1=C(C)CNC1F  26.3
C=C=C=C(C)[CH-]/[NH+]=C\F  79.0

CCC(C)C(=O)ON  0.0
CCC(C)C(=O)NO  0.4
CCC(C)/C(O)=[NH+]/[O-]  12.4

CC1CCNCN[SiH2]1  0.0
C=NCCC(C)[SiH2]N  4.5
C=CC(C)[SiH2]NCN  9.2
C=NCN[SiH2]C(C)C  12.1
C=N[SiH2]C(C)CCN  14.6
C=CCCNCN[SiH3]  24.4
CCCCNCN=[SiH2]  42.3

CCC1C=CSCC=N1  0.0
C/C=N\C(=C/C=S)CC  4.1
C=C/N=C(\C=C/S)CC  10.5
C=C/N=C(/CC)CC=S  12.9
C=C=NC(CC)CC=S  20.9
C=CN1[C@H](C=S)[C@H]1CC  27.0
CC[C@H]1[C@@H]2[C@@H]3SC[C@@H]3N21  36.3